Calculated barriers for different R in [R]C=C[N+](=O)[O-] (gas phase, electronic energies; products apart; closed-shell steps only; lowest routes found; ±2 kJ/mol)

R = difluoromethyl: O=[N+]([O-])/C=C/C(F)F → C#CC(F)F.O=NO

R,barrier / kJ/mol,reaction energy / kJ/mol
dihydroxyboryl,218,+96
dimethylphosphino,233,+115
cyano,237,+118
methylthio,244,+133
trifluoromethyl,254,+140
H,255,+130
difluoromethyl,257,+135
tert-butyl,259,+127
ethyl,259,+126
methoxymethyl,260,+134
cyclobutyl,263,+126
bromo,270,+145
chloro,278,+146
dimethylamino,290,+171
fluoro,318,+181